Lowest calculated barriers found (gas phase, no zero-point energy; relative to separate molecules; closed-shell steps only; machine-learned potential, ±0.6 kcal/mol)

Reactions of C/N=C\CCO.NN
- CNC(CCO)NN: barrier 48.2 kcal/mol, ΔE -20.8 kcal/mol

---

Reactions of C/N=C/C1CCC1.NN
- CNC(NN)C1CCC1: barrier 47.5 kcal/mol, ΔE -13.6 kcal/mol